Calculated relative energies of isomers, kcal/mol (gas phase, no zero-point energy; best shapes found; machine-learned potential, ±0.6 kcal/mol)

| isomer | energy |
|---|---|
| NN1[C]/C(=C/O)C(O)=C1 | 0.0 |
| NN1CC(O)=C=C1C=O | 12.6 |
| N[N+]1=C2[C@H](C([O-])=C1)[C@@H]2O | 18.0 |
| NN1C=C(O)C2=C1C2O | 25.9 |

| isomer | energy |
|---|---|
| CCC1=CCCC1SC | 0.0 |
| CS[C@H]1CC[C@H]2[C@@H](C)[C@H]21 | 12.4 |
| C/C=C\C(=C\SC)CC | 17.0 |
| C=C[C@]1(CC)C[C@@H]1SC | 27.1 |
| CC[C@H]1[C@H]2CC[C@@]12SC | 29.9 |